Calculated relative energies of isomers, kJ/mol (gas phase, no zero-point energy; best shapes found)

isomer,energy
C#CCC/C(=N/O)c1cccs1,0
C#CCC/C(=[NH+]/[O-])c1cccs1,23 ± 4
C#CCCC(N=O)c1cccs1,80 ± 4
O=N[C@H]1CC=C=C[C@@H]2C=CS[C@H]21,157 ± 4
O=N[C@H]1CC=C=C[C@]12CC=CS2,197 ± 4

isomer,energy
CC(C)OC1=CCC1,0
CC(C)OC=C1CC1,65 ± 1
CC(C)O[C@@H]1[C@H]2C[C@H]21,101 ± 1

isomer,energy
CB(C#N)CCN,0
N#CCBCCN,70 ± 2
N=C=CBCCN,130 ± 2
N#CC/[BH-]=C/C[NH3+],189 ± 2

isomer,energy
CS/C(CP(C)C)=N\O,0
CSC(CP(C)C)N=O,70 ± 3
C[N+](=O)C([S-])CP(C)C,132 ± 3

isomer,energy
O=NCC[N+](=O)[O-],0
O=NCCON=O,7 ± 2
O=NC/C=[N+](\[O-])O,51 ± 2
O=NC/C=[N+](/[O-])O,57 ± 2
O=[NH+]CC=[N+]([O-])[O-],127 ± 2

isomer,energy
C#C[C@H]1O[C@H](N)[C@@H](F)C1=C,0
C#C[C@@]12C[C@@H]1[C@H](F)[C@@H](N)O2,16 ± 3
C#C[C@@H](O)C(=C)[C@H](F)C=N,45 ± 3
C#C[C@H](F)[C@@H](N)OC=C=C,136 ± 3

isomer,energy
CBc1ccc(N)cc1,0
CBc1cccc(N)c1,12 ± 3
CBC1=CCC(=N)C=C1,122 ± 3
CBC1C=CC(=N)C=C1,132 ± 3
CB=C1C=CC(N)=CC1,221 ± 3

isomer,energy
C/C(=C/OC=N)CN,0
CC1(COC=N)CN1,36 ± 2
C=C(CN)[C@H]1O[C@H]1N,55 ± 2

isomer,energy
CC1CCC=NO1,0
C=CCC/C=N/O,55 ± 2
C=CCCCN=O,120 ± 2

isomer,energy
O=[N+]([O-])COP(=O)([O-])O,0
O=NOCOP(=O)([O-])O,14 ± 3
O=P([O-])(O)O/C=[N+](\[O-])O,62 ± 3
O=NCOP(=O)([O-])OO,248 ± 3